Calculated reaction path (gas phase, electronic energies; ±2 kJ/mol)

COC1C=CCON1 → C1=CNOCC1.C=O (loss of formaldehyde)

17
reactant, positions in Å
C -1.34 0.90 -1.67
O -0.94 -0.47 -1.69
C -0.14 -0.86 -0.61
C 1.07 0.01 -0.42
C 1.45 0.40 0.80
C 0.72 -0.09 2.01
O -0.08 -1.20 1.69
N -0.94 -0.79 0.61
H -1.88 1.14 -0.76
H -0.49 1.57 -1.78
H -2.00 1.02 -2.53
H 0.16 -1.88 -0.84
H 1.61 0.31 -1.31
H 2.30 1.06 0.94
H 1.42 -0.44 2.77
H 0.11 0.71 2.45
H -1.62 -1.54 0.58

17
transition state, 213 kJ/mol above the reactant
C -1.06 1.18 -1.12
O -1.02 0.04 -1.75
C -0.06 -1.32 -0.62
C 1.11 -0.58 -0.57
C 1.05 0.49 0.33
C 0.38 0.23 1.66
O -0.11 -1.10 1.70
N -0.87 -1.30 0.51
H -1.87 1.33 -0.40
H -0.01 1.20 -0.34
H -0.79 2.06 -1.71
H -0.25 -2.08 -1.36
H 1.77 -0.58 -1.42
H 1.85 1.23 0.33
H 1.11 0.28 2.47
H -0.43 0.94 1.86
H -1.37 -2.17 0.67

17
product, 32 kJ/mol relative to the reactant
C -1.93 0.67 -1.89
O -2.18 0.03 -2.88
C 0.11 -1.21 -0.36
C 1.08 -0.30 -0.52
C 1.45 0.63 0.59
C 0.40 0.54 1.69
O 0.07 -0.82 1.95
N -0.65 -1.32 0.82
H -2.29 0.36 -0.90
H 1.51 1.66 0.23
H -1.34 1.59 -1.93
H -0.22 -1.86 -1.16
H 1.58 -0.24 -1.47
H 2.43 0.38 1.00
H 0.75 0.93 2.64
H -0.52 1.07 1.40
H -0.83 -2.28 1.06

Changing bonds at start, saddle and product (Å; atoms numbered as listed): C1-H10 1.09, 1.30, 4.16; O2-C3 1.40, 2.01, 3.62; C5-H10 3.43, 1.44, 1.09


C1=C[C@@H]2N[C@H]1CO2 → C=O.c1cc[nH]c1 (retro-[4+2] cycloaddition)

14
reactant, positions in Å
C -0.25 1.38 0.15
C -0.66 0.68 1.22
C -0.04 -0.68 1.05
N 1.24 -0.34 0.46
C 0.62 0.43 -0.64
C -0.37 -0.63 -1.21
O -0.78 -1.34 -0.03
H -0.56 2.36 -0.17
H -1.39 0.96 1.96
H -0.00 -1.36 1.89
H 1.67 -1.18 0.10
H 1.32 0.86 -1.35
H -1.24 -0.18 -1.70
H 0.13 -1.31 -1.89

14
transition state, 69 kJ/mol above the reactant
C -0.23 1.35 0.16
C -0.61 0.66 1.27
C 0.14 -0.55 1.27
N 1.19 -0.38 0.43
C 0.68 0.49 -0.57
C -0.51 -0.69 -1.26
O -0.97 -1.37 -0.25
H -0.67 2.25 -0.23
H -1.41 0.90 1.96
H 0.12 -1.35 1.99
H 1.65 -1.22 0.12
H 1.36 0.87 -1.31
H -1.21 -0.07 -1.81
H 0.17 -1.23 -1.94

14
product, -50 kJ/mol relative to the reactant
C 0.20 1.44 -0.01
C -0.42 0.91 1.16
C 0.23 -0.26 1.47
N 1.22 -0.45 0.55
C 1.21 0.57 -0.36
C -1.31 -1.15 -1.43
O -0.79 -2.19 -1.11
H -0.05 2.35 -0.52
H -1.24 1.34 1.70
H 0.06 -0.97 2.26
H 1.79 -1.27 0.48
H 1.91 0.60 -1.17
H -2.09 -0.68 -0.82
H -1.02 -0.61 -2.35

Changing bonds at start, saddle and product (Å; atoms numbered as listed): C3-O7 1.46, 2.05, 3.38; C5-C6 1.56, 1.81, 3.23